Computed activation energies (gas phase, no zero-point energy; relative to separate molecules)

{
  "reactant": "CC1CSCN(Cl)C1",
  "reactions_kcal_mol": [
    {
      "product": "CC1CSN(CCl)C1",
      "barrier": 39.7,
      "error": 0.6
    },
    {
      "product": "CC1CN=CSC1.Cl",
      "barrier": 55.9,
      "error": 2.1,
      "type": "loss of hydrogen chloride"
    },
    {
      "product": "CC1C=NCSC1.Cl",
      "barrier": 58.8,
      "error": 2.1,
      "type": "loss of hydrogen chloride"
    },
    {
      "product": "CC12CSCN1C2.Cl",
      "barrier": 62.5,
      "error": 0.6,
      "type": "loss of hydrogen chloride"
    },
    {
      "product": "CC1CSCN1CCl",
      "barrier": 67.2,
      "error": 0.6
    },
    {
      "product": "C=C(C)CN(Cl)CS",
      "barrier": 78.1,
      "error": 2.1
    }
  ]
}

{
  "reactant": "C=C=C1ON1C.O=C1SOC([O-])=C=[S+]1",
  "reactions_kcal_mol": [
    {
      "product": "C/N=c1\\sc(=O)soc1=O.C=C=C=O",
      "barrier": -2.8,
      "error": 1.0
    },
    {
      "product": "C=C1[C@]2(SC(=O)SOC2=O)[C@]12ON2C",
      "barrier": 1.3,
      "error": 1.0,
      "type": "[2+1] cycloaddition"
    },
    {
      "product": "C=C1C(=O)N(C)OC12SOC([O-])=C=[S+]2",
      "barrier": 18.2,
      "error": 1.0
    }
  ]
}